Loss of water: 15 computed examples (gas phase, electronic energies; products apart; closed-shell steps only; from a machine-learned potential)

(barrier, reaction energy; kcal/mol)
CCC(O)/C=C/C(=O)P(C)C | C/C=C/C=C/C(=O)P(C)C.O | 71.7 ± 0.8 | 8.4 ± 0.8
C[Si](C)(C)C(=O)/C=C/C(N)O | C[Si](C)(C)C(=O)C=C=CN.O | 70.2 ± 0.8 | 24.9 ± 0.8
CC(C)(O)C(S)CN | CC(C)=C(S)CN.O | 70.1 ± 0.6 | 14.7 ± 0.6
COCC(=O)/C=C/CO | C=C=CC(=O)COC.O | 81.1 ± 0.4 | 22.6 ± 0.4
O=C([SiH3])/C=C/C(O)CO | O.O=C([SiH3])C=C=CCO | 81.6 ± 0.6 | 23.7 ± 0.6
COC(=S)OCC(O)O | COC(=S)O/C=C/O.O | 80.2 ± 0.6 | 22.9 ± 0.6
CC(C)/C=C(\O)C(C)F | CC(F)=C=CC(C)C.O | 91.1 ± 0.7 | 30.9 ± 0.6
COC(=O)/C=C/CO | C=C=CC(=O)OC.O | 80.6 ± 0.3 | 23.5 ± 0.3
O=C(O)C(=O)/C=C\CO | C=C=CC(=O)C(=O)O.O | 72.3 ± 0.4 | 22.1 ± 0.4
CCC(O)/C=C/C=O | C/C=C/C=C/C=O.O | 71.6 ± 0.3 | 7.0 ± 0.3
CO/C(CCNO)=N/C#N | CO/C(CC=N)=N/C#N.O | 64.5 ± 0.7 | -21.8 ± 0.7
N#CC(O)/C=C\C(=O)OC(F)(F)F | N#CC=C=CC(=O)OC(F)(F)F.O | 75.0 ± 0.9 | 21.6 ± 0.9
CC(O)CN(C)C=O | C/C=C/N(C)C=O.O | 65.3 ± 0.6 | 11.1 ± 0.6
CC1CC(O)=CCO1 | CC1C=C=CCO1.O | 91.5 ± 0.3 | 58.6 ± 0.4
O=C/C=C/C(O)OC(F)(F)F | O.O=CC=C=COC(F)(F)F | 81.6 ± 0.8 | 34.2 ± 0.8